Calculated barriers (electronic energies, gas phase; closed-shell steps only; machine-learned potential, ±0.3 kcal/mol)

reactant: CCC[CH2:4][CH2:3][CH:2]=C=[CH2:1]
product: C([CH3:1])#[CH:2].CCC[CH:4]=[CH2:3]
bonds: broken C2–C3, C4–H5; formed C1–H5
barrier: 57.2 kcal/mol